Loss of methanol, calculated barrier and reaction energy (electronic energies, gas phase; products apart; closed-shell steps only; from a machine-learned potential, ±0.6 kcal/mol)

barrier, reaction energy in kcal/mol
COC1(O)C=C=C(N)CO1 → CO.NC1=C=CC(=O)OC1: 41.4, 3.9
COC1CC(N)=CN1 → CO.NC1=CN=CC1: 53.1, 11.3
CCN(C)/C(=N/N)OC → CCN(C)C#[N+][NH-].CO: 56.6, 47.7
CNSCN(C)OC → C/N=C/SNC.CO: 57.3, -23.7
CO[C@]1([C@@H](C)[SiH2]C)N[C@@H]1C → CO.C[SiH2][C@H](C)C1=N[C@@H]1C: 62.2, 20.9
COCC1(OC)C[SiH2]1 → CO.COCC1=C[SiH2]1: 66.7, 16.8
CCC(S)CC(C)(C)OC → C=C(C)CC(S)CC.CO: 69.0, 15.7
COC(=O)CC(C)(C)OC → C=C(C)CC(=O)OC.CO: 69.0, 18.3
C=C(SC)[C@H](OC)[C@@H](C)CC → C=C(/C=C(/C)CC)SC.CO: 72.9, 14.6
C=CC(C)(C=S)OC → C=C=C(C)C=S.CO: 74.3, 20.1
CC[SiH2]C(=N)OC → CC[SiH]=C=N.CO: 78.4, 52.4
NC(=C=NPCO)CO → CO.N=C=C=NPCO: 125.1, 39.3